Addition, calculated barrier and reaction energy (electronic energies, gas phase; relative to separate molecules; closed-shell steps only; from a machine-learned potential)

(barrier, reaction energy; kcal/mol)
BO.CSC(=O)CCC(C)=O>>CSC(CCC(C)=O)OBO  18.4 ± 0.8  -38.6 ± 0.8
Br.CSC(=O)CC1CC1>>CSC(O)(Br)CC1CC1  20.2 ± 0.6  +1.1 ± 0.7
CCC(=O)SC.Cl>>CCC(O)(Cl)SC  23.2 ± 0.5  +2.4 ± 0.5
CSC(=O)CCCl.Cl>>CSC(O)(Cl)CCCl  23.9 ± 0.6  +2.9 ± 0.6
C=C(C)CC(=O)SC.C=P>>C=C(C)/C=C(\OPC)SC  26.3 ± 0.7  -18.4 ± 0.7
Br.CSC(=O)Cc1ccc(N)cc1>>CSC(=O)CC1=CC=C(N)CC1Br  28.1 ± 0.9  +7.8 ± 0.9
C1=CCC=C1.C=C(C)CC(=O)SC>>CSC(=O)CC(C)CC1C=CC=C1  33.0 ± 0.9  -22.2 ± 0.9
CSC(=O)Cc1ccco1.Cl>>CSC(=O)C[C@H]1OC=C[C@@H]1Cl  35.4 ± 0.8  -0.6 ± 0.8
CSC(=O)CP(C)C.F>>CSC(O)(F)CP(C)C  36.0 ± 0.6  +3.8 ± 0.6
CSC(=O)C[N+](=O)[O-].F>>CSC(O)(F)C[N+](=O)[O-]  38.2 ± 0.6  -1.9 ± 0.6
C=COC.CSC(=O)CCCO>>COC(C)O/C(=C\CCO)SC  38.5 ± 0.9  +1.4 ± 0.8
C#CCCC(=O)SC.[SiH4]>>C#CCCC(O[SiH3])SC  39.7 ± 0.7  -29.2 ± 0.6
C=P.CSC(=O)CC(F)(F)F>>CS/C(=C/C(F)(F)F)OCP  39.9 ± 0.8  +7.5 ± 0.8
C=N[C]C1=CC1.O=NCC#CP>>O=NCC(=C=P)CN[C]C1=CC1  43.9 ± 0.9  -24.0 ± 0.9
CSC(=O)C[SiH3].Nc1ccccc1>>CSC(=O)C[SiH2]C1C=CCC=C1N  45.0 ± 0.9  +1.3 ± 0.9
CSC(C)=O.c1c[nH]cn1>>CSC(C)(O)n1ccnc1  49.2 ± 0.7  +0.3 ± 0.7
C#N.COC(=O)CC(=O)SC>>COC(O)(C#N)CC(=O)SC  50.3 ± 0.8  -2.0 ± 0.8
CSC(=O)CC(=O)O.O=CO>>CSC(O)(CC(=O)O)O[C]O  51.2 ± 0.8  +46.3 ± 0.8
CSC(C)=O.c1c[nH]cn1>>C=C(OC1CNC=N1)SC  54.4 ± 0.7  +25.4 ± 0.7
CSC(=O)CCCO.c1cc[nH]c1>>CSC(O)(CCCO)n1cccc1  55.5 ± 0.9  +1.2 ± 0.9
C=CC=C.CSC(=O)CS(C)(=O)=O>>C/C=C\CCS(=O)(=O)CC(=O)SC  55.6 ± 0.9  -21.7 ± 0.9
C=COC.CSC(=O)CF>>CO/C=C\C(O)(CF)SC  66.4 ± 0.7  -4.5 ± 0.7
CSC(=O)Cc1ccc(C)cc1.O>>CSC(=O)C[C@H]1C=CC(C)=C[C@@H]1O  73.4 ± 0.9  +20.9 ± 0.9
C=CC(=C)C.CSC(=O)CCN>>C=C(C)C(C)CSC(=O)CCN  86.5 ± 0.9  -21.0 ± 0.8
C=CC(=C)OC.COCCC(=O)SC>>C=C(CCCOCCC(=O)SC)OC  95.2 ± 1.0  -21.4 ± 1.0